Computed reactions, easiest found (gas phase, electronic energies; products apart)

From OPC(CF)CCCl
→ C=CCCCl.OPF: ΔE = -0.19 ± 0.02 eV, activation energy 2.32 ± 0.03 eV
→ F/C=C\CCCl.OP: ΔE = +1.25 ± 0.02 eV, activation energy 2.56 ± 0.02 eV
→ C=C(CCCl)PO.F: ΔE = +0.49 ± 0.02 eV, activation energy 2.68 ± 0.03 eV  (loss of hydrogen fluoride)
→ FCC(=P)CCCl.O: ΔE = +1.32 ± 0.02 eV, activation energy 2.74 ± 0.02 eV  (loss of water)
→ C=CC(CF)PO.Cl: ΔE = +0.79 ± 0.02 eV, activation energy 2.76 ± 0.02 eV  (loss of hydrogen chloride)
→ FCCCCCl.O=P: ΔE = +1.08 ± 0.02 eV, activation energy 3.27 ± 0.02 eV
→ CCCl.O/P=C\CF: ΔE = +0.70 ± 0.02 eV, activation energy 3.84 ± 0.09 eV
→ CF.O/P=C\CCCl: ΔE = +0.83 ± 0.02 eV, activation energy 3.93 ± 0.09 eV  (loss of fluoromethane)